Calculated reaction energies (gas phase, no zero-point energy; products apart; ±3 kJ/mol)

product, reaction energy (kJ/mol)

**C=C1N=C(C)C(O)O1**
C=C(O)/N=C(/C)C=O	57
CC(=O)/N=C(/C)C=O	-10
C=C=NC(C)C(=O)O	19
Cc1nc(C)c(O)o1	-52  ([1,5] hydrogen shift)
C=C1N[C@@]2(C)O[C@H]2O1	83
C=C1NC(=C)C(O)O1	37  ([1,3] hydrogen shift)
**FC(F)(Br)C1(S)CSN1**
FC(F)(Br)C1([S-])CS[NH2+]1	60  ([1,3] hydrogen shift)
FC(F)(Br)C1(CS)NS1	-3
C=S.N=C(S)C(F)(F)Br	43  (retro-[2+2] cycloaddition)
FC(F)(Br)C12[CH-][S+]1N2.S	74  (loss of hydrogen sulfide)
CSNC(=S)C(F)(F)Br	-66
**O=NO[C@@]12N[C@]1(CF)O2**
O=NNC(=O)C(=O)CF	-379
N=C(CF)C(=O)ON=O	-345
**CO[C@@H](C)[C@@](O)(SC)SS**
COC(C)C(=O)SC.SS	13
COC(C)C(=O)SS.CS	23  (loss of methanethiol)
C=CC(O)(SC)SS.CO	74  (loss of methanol)
**CBC(O)/C(Cl)=C(/F)C#CO**
CB1/C(=C/O)C(F)=C(Cl)C1O	-240
CB/C(O)=C1/C(F)=C(Cl)C1O	-98
CB/C=C(\Cl)C(F)=C=C(O)O	-71  ([1,5] shift of a group)
CBC(O)C(Cl)=C=C=C=O.F	17  (loss of hydrogen fluoride)
**CC#CCC=S**
Cc1cccs1	-213
C=C=C1CC1S	80
CC1=C=CCS1	83
CC#C/C=C/S	-13  ([1,3] hydrogen shift)